Lowest calculated barriers found (gas phase, electronic energies; closed-shell steps only; from a machine-learned potential, ±0.5 kcal/mol)

Reactions of COc1ccc(C2C=COC2)cc1
→ COc1ccc(/C(C)=C/C=O)cc1: energy change -5.8 kcal/mol, Ea = 65.0 kcal/mol
→ COC1=C[C@H]2C3=C[C@@H]1[C@@H]1OC[C@H]3[C@@H]12: energy change 70.6 kcal/mol, Ea = 90.8 kcal/mol
→ COc1ccc([C@H]2[C@H]3CO[C@H]32)cc1: energy change 33.8 kcal/mol, Ea = 95.8 kcal/mol